Easiest computed reactions found for O=C=CCCO, by partner (gas phase, electronic energies; relative to separate molecules)

- formic acid → O=CO/C(O)=C/CCO (barrier 53 ± 2 kJ/mol, reaction energy -32 ± 2 kJ/mol)
- hydrogen chloride → O=C(Cl)CCCO (barrier 54 ± 2 kJ/mol, reaction energy -121 ± 2 kJ/mol)
- boron trifluoride → O=C(F)C1CC[OH+][B-]1(F)F (barrier 72 ± 3 kJ/mol, reaction energy -26 ± 3 kJ/mol)
- hydrazine → NN/C(O)=C/CCO (barrier 93 ± 2 kJ/mol, reaction energy -83 ± 2 kJ/mol)
- pyrrole → O=C(CCCO)C1C=CC=N1 (barrier 152 ± 3 kJ/mol, reaction energy -53 ± 3 kJ/mol)
- aniline → O=C(CCCO)Nc1ccccc1 (barrier 163 ± 4 kJ/mol, reaction energy -161 ± 4 kJ/mol)
- phosphine → O=CC(P)CCO (barrier 171 ± 2 kJ/mol, reaction energy -104 ± 2 kJ/mol)